Computed reactions, easiest found (gas phase, electronic energies; relative to separate molecules; ±0.8 kcal/mol)

Reactant: C#CNCC=N.C=CP(C)C=S
Product: CC(C=C=NCC=N)P(C)C=S
Barrier: 24.5 kcal/mol
Reaction energy: -40.9 kcal/mol

Reactant: C#CNCC=N.C=CP(C)C=S
Product: C#CN(CC=N)CCP(C)C=S
Barrier: 50.2 kcal/mol
Reaction energy: -20.5 kcal/mol